Calculated reactions, lowest barriers found (gas phase, no zero-point energy; relative to separate molecules; products apart, ions in contact; from a machine-learned potential)

From CC[C@H]1[C@H]2C[C@@]12Cl

| product | reaction energy (kJ/mol) | barrier (kJ/mol) |
|---|---|---|
| C=C(Cl)/C=C/CC | -130 ± 2 | 165 ± 2 |
| CCC1C=C1CCl | 19 ± 2 | 271 ± 9 |
| CCC1C2=C1C2.Cl | 278 ± 2 | 369 ± 3 |

* * *

From CS(=O)(=[OH+])C/C=N\O

| product | reaction energy (kJ/mol) | barrier (kJ/mol) |
|---|---|---|
| CS(=O)(=O)CC#[NH+].O | -102 ± 2 | 147 ± 2 |
| CS(=O)(O)=C/C=N\[OH2+] | 147 ± 2 | 256 ± 2 |
| CS(O)(=[OH+])=C/C=N\O | 160 ± 2 | 301 ± 2 |

* * *

From CC/C(C)=C/C(=N)O

| product | reaction energy (kJ/mol) | barrier (kJ/mol) |
|---|---|---|
| CC/C(C)=C/C(N)=O | -50 ± 2 | 135 ± 2 |
| CCC1(C)C=C(O)N1 | 107 ± 2 | 224 ± 2 |
| CC/C(C)=C/C#N.O | 23 ± 2 | 263 ± 2 |
| CCC(C)=C=C(N)O | 114 ± 2 | 312 ± 2 |
| CCC(C)=C=C=N.O | 189 ± 2 | 353 ± 2 |

* * *

From CC1(S)CNO1.CSC(=O)C#N

| product | reaction energy (kJ/mol) | barrier (kJ/mol) |
|---|---|---|
| CC1(SC(=O)C#N)CNO1.CS | 16 ± 4 | 164 ± 4 |

* * *

From C=C(C1=CN(N)[C@H]1F)[C@@H](P)Cl

| product | reaction energy (kJ/mol) | barrier (kJ/mol) |
|---|---|---|
| C=C(C(/C=N/N)=C\F)C(P)Cl | -61 ± 3 | 82 ± 3 |
| C[C@@]1(C2=CN(N)[C@H]2F)P[C@H]1Cl | -1 ± 3 | 204 ± 9 |
| C=C(C=P)C1=CN(N)C1F.Cl | 54 ± 3 | 221 ± 4 |

* * *

From C=C(CS)/C(O)=C/CS

| product | reaction energy (kJ/mol) | barrier (kJ/mol) |
|---|---|---|
| C=CC(=O)C(=C)CS.S | 49 ± 3 | 131 ± 3 |
| C=C(CS)C(=O)CCS | -42 ± 3 | 175 ± 3 |
| C=C1CSC1(O)CCS | -3 ± 3 | 182 ± 3 |
| OC(CCS)=C1CSC1 | 8 ± 3 | 195 ± 9 |
| CC1(/C(O)=C/CS)CS1 | -14 ± 3 | 222 ± 9 |
| C[C@]1(CS)C(=O)[C@@H]1CS | 59 ± 3 | 226 ± 3 |

* * *

From C=CC(CO)NCC

| product | reaction energy (kJ/mol) | barrier (kJ/mol) |
|---|---|---|
| C/C=C/NCC.C=O | 68 ± 2 | 195 ± 2 |
| C/C=C\NCC.C=O | 72 ± 2 | 213 ± 2 |
| CCN[C@H]1CO[C@@H]1C | 31 ± 2 | 296 ± 2 |
| C=CC(=C)NCC.O | 17 ± 2 | 308 ± 2 |
| C=C.CC/N=C/CO | 75 ± 2 | 316 ± 3 |
| C=CC/C=N/CC.O | 26 ± 2 | 371 ± 2 |
| C.C=CC(CO)N=C | 75 ± 2 | 378 ± 9 |
| C=CCNCC.C=O | 97 ± 2 | 396 ± 2 |

* * *

From CC(=N)C/C(C)=C\O

| product | reaction energy (kJ/mol) | barrier (kJ/mol) |
|---|---|---|
| CC1=COC(C)(N)C1 | -44 ± 2 | 166 ± 2 |
| C=C(C)CO.CC#N | 42 ± 2 | 198 ± 2 |
| C=C(C)C=O.CC=N | 69 ± 2 | 254 ± 2 |
| CC(=N)CC(C)C=O | -33 ± 2 | 282 ± 2 |
| C=C(C)CO.C=C=N | 158 ± 2 | 327 ± 2 |
| CC1=N[C@H](O)[C@H](C)C1 | -68 ± 2 | 362 ± 2 |
| C.C/C(=C/O)CC#N | 19 ± 2 | 410 ± 2 |

* * *

From FC1C=CO1.FC1NO[SiH2]1

| product | reaction energy (kJ/mol) | barrier (kJ/mol) |
|---|---|---|
| F[C@H]1OC[C@@H]1[Si@H]1ON[C@@H]1F | -180 ± 3 | 94 ± 3 |
| F/C=C/CO[Si@H]1ON[C@@H]1F | -292 ± 3 | 145 ± 3 |

* * *

From CC=C=C(CC)CS

| product | reaction energy (kJ/mol) | barrier (kJ/mol) |
|---|---|---|
| C/C=C/C1(CC)CS1 | -66 ± 2 | 145 ± 2 |
| C=S.CCC#CCC | 114 ± 2 | 172 ± 2 |
| C=C.CCC#CCS | 120 ± 2 | 244 ± 2 |

* * *

From C=C1OC(C)COC1=C(Cl)Cl

| product | reaction energy (kJ/mol) | barrier (kJ/mol) |
|---|---|---|
| C=CCOC(C(C)=O)=C(Cl)Cl | 27 ± 3 | 214 ± 3 |
| C/C=C/OC(C(C)=O)=C(Cl)Cl | 1 ± 3 | 258 ± 3 |
| C=C(C)OC(=C)C(=O)C(Cl)Cl | -11 ± 3 | 261 ± 3 |
| C=CCOC(C(=C)O)=C(Cl)Cl | 63 ± 3 | 271 ± 3 |
| CC1COC(=C(Cl)Cl)C(=O)C1 | -71 ± 3 | 325 ± 9 |
| CC1=[O+][C-](C)C(=C(Cl)Cl)OC1 | 150 ± 9 | 333 ± 9 |
| C=C1OC(C)C=[O+][C-]1C(Cl)Cl | 143 ± 3 | 351 ± 9 |

* * *

From ClC12NN1CO2

| product | reaction energy (kJ/mol) | barrier (kJ/mol) |
|---|---|---|
| C=NNC(=O)Cl | -220 ± 2 | 98 ± 2 |
| C=O.ClC1=NN1 | 87 ± 2 | 222 ± 2 |
| N=C(Cl)N1CO1 | -15 ± 2 | 245 ± 9 |